Computed reactant, transition state and product (electronic energies, gas phase; ±2 kJ/mol)

O=C1N2SC2C1(Cl)Cl → [O-]C1=S2#[N+]C2C1(Cl)Cl ([1,2] shift of a group)

9
reactant, positions in Å
O 1.091 -0.206 2.077
C 0.550 0.016 1.056
N 0.083 1.291 0.462
S -1.698 1.017 0.532
C -0.509 0.505 -0.657
C 0.161 -0.788 -0.216
Cl -0.787 -2.243 -0.064
Cl 1.628 -1.074 -1.164
H -0.503 0.891 -1.665

9
transition state, 117 kJ/mol above the reactant
O 0.779 -0.319 2.234
C 0.246 -0.127 1.207
N 0.228 1.564 0.001
S -1.289 1.003 0.753
C -0.411 0.540 -0.739
C 0.231 -0.714 -0.212
Cl -0.730 -2.208 -0.279
Cl 1.829 -0.996 -0.890
H -0.866 0.665 -1.714

9
product, 103 kJ/mol relative to the reactant
O 0.613 -0.590 2.295
C 0.139 -0.251 1.274
N 0.158 1.729 -0.258
S -1.066 1.151 0.806
C -0.408 0.561 -0.762
C 0.315 -0.665 -0.202
Cl -0.609 -2.169 -0.399
Cl 1.953 -0.845 -0.779
H -1.080 0.487 -1.614

Changing bonds at start, saddle and product (Å; atoms numbered as listed): C2-N3 1.48, 2.08, 2.50; C2-S4 2.52, 1.96, 1.91